Isomers, calculated energies in kcal/mol (gas phase, no zero-point energy; best shapes found; machine-learned potential, ±0.6 kcal/mol)

CCONC(C)=O  0.0
CC1(O)CCON1  4.2
CC(=O)CCON  9.7
C=CC(C)(O)NO  15.8
C=C(O)CCON  19.2

C/C(N)=C(/N)C=S  0.0
CC(=N)/C(N)=C/S  3.2
N[C@@H]1C[C@@]1(N)C=S  23.7
C[C@@]1(N)C(=N)[C@@H]1S  36.3

FC(F)c1ccc(Cl)[nH]1  0.0
FC(F)C1C=CC(Cl)=N1  10.8
FC(F)C1=NC(Cl)C=C1  16.0
FC(F)=C1C=CC(Cl)N1  23.2

C=C(CC(N)=O)C(=C)SC  0.0
C=C1CC(=N)OC1(C)SC  2.4
C=C(CC#N)C(C)(O)SC  6.5
C=C(C)C(C)(OC#N)SC  21.9
C=C(C=C=N)C(C)(O)SC  28.3

C[Si](C)(C)C1=CCC(=O)N1  0.0
C[Si](C)(C)C1C=CC(=O)N1  1.5
C[Si](C)(C)c1ccc(O)[nH]1  6.7
C[Si](C)(C)C1C=CC(O)=N1  8.9
C[Si](C)(C)C1=CC=C([O-])[NH2+]1  32.6
C[Si](C)(C)C=C=CC(=N)O  33.2
C[Si](C)(C)c1cc[c-]([OH2+])n1  71.6

CBNCC(=N)CC  0.0
CBNC/C(N)=C\C  4.0
CBN1CC1(N)CC  22.7
CBNC/C([NH3+])=[C-]\C  71.1